Lowest calculated barriers found (electronic energies, gas phase; reactants and products apart; closed-shell steps only)

Reactant: CCN(C)[C@H]1CC(=O)[C@H](C)N1
Product: C=C([O-])C(C)/[NH+]=C\N(C)CC
Barrier: 256 ± 3 kJ/mol
Reaction energy: +170 ± 3 kJ/mol

Reactant: CCN(C)[C@H]1CC(=O)[C@H](C)N1
Product: CCN1C[C@]2(O)C[C@H]1N[C@H]2C
Barrier: 346 ± 3 kJ/mol
Reaction energy: -2 ± 3 kJ/mol

---

Reactant: CB1CCC1
Product: CBC1CC1
Barrier: 226 ± 1 kJ/mol
Reaction energy: +20 ± 2 kJ/mol

Reactant: CB1CCC1
Product: C=BCCC
Barrier: 234 ± 2 kJ/mol
Reaction energy: +68 ± 1 kJ/mol

---

Reactant: NC(=O)CCF.O=C(F)C1=COO1
Product: N=C(CCF)OC(O)(F)C1=COO1
Barrier: 83 ± 4 kJ/mol
Reaction energy: +47 ± 4 kJ/mol

Reactant: NC(=O)CCF.O=C(F)C1=COO1
Product: N/C(=C/CF)OC(O)(F)C1=COO1
Barrier: 181 ± 4 kJ/mol
Reaction energy: +92 ± 4 kJ/mol

Reactant: NC(=O)CCF.O=C(F)C1=COO1
Product: F.O=C(CCF)NC(=O)C1=COO1
Barrier: 190 ± 4 kJ/mol
Reaction energy: +7 ± 4 kJ/mol